Isomers, calculated energies in kcal/mol (gas phase, electronic energies; best shapes found; from a machine-learned potential, ±0.8 kcal/mol)

O=C(CO)SCc1ccccc1  0.0
O=C1CO[C@H]2C=CC=C[C@@H]2CS1  31.3
C=C1C=CC=CC1OC(=S)CO  42.1
OC[C@]12O[C@@H]3C=C[C@H]1C(=C3)CS2  49.6
OC/C(O)=[S+]/[CH-]c1ccccc1  50.0